Calculated reactions, lowest barriers found (gas phase, electronic energies; reactants and products apart; closed-shell steps only)

product, reaction energy, barrier (kJ/mol)

CC1=N/C(=C/O)C1
C=C=CO.CC#N	52 ± 2	291 ± 9  (retro-[2+2] cycloaddition)
C=C1CC(CO)=N1	20 ± 2	341 ± 2  ([1,5] hydrogen shift)
CC1=NC(CO)=C1	137 ± 2	365 ± 2  ([1,3] hydrogen shift)
CC(=N)CC#CO	52 ± 2	433 ± 2

C=NC(N)C=O.O=C[SiH2]Cl
C=N[C@@H](C=O)N[C@@H](O)[SiH2]Cl	-62 ± 3	110 ± 3  (addition)

CNC1NO1
CN/C=[NH+]/[O-]	-1 ± 1	125 ± 1  (ring opening)
CNC(=N)O	-263 ± 2	180 ± 9
C/[NH+]=C/O[NH-]	78 ± 2	181 ± 2  (ring opening)
CNC(N)=O	-323 ± 1	184 ± 9
CN/C=N/O	-76 ± 2	221 ± 2

COC(O)(Cl)CO
COC(=O)CO.Cl	-12 ± 2	59 ± 2  (loss of hydrogen chloride)
CO.O=C(Cl)CO	48 ± 2	199 ± 2  (loss of methanol)
COC=O.OCCl	29 ± 2	231 ± 2
CO.O/C=C(\O)Cl	122 ± 2	344 ± 2  (loss of methanol)
CO.O/C=C(/O)Cl	122 ± 2	353 ± 2  (loss of methanol)

CC1SCC1=O.CCC1CN1O
CCSCC(=O)ON1CC1CC	-114 ± 4	243 ± 4
CC[C@@H]1CN1OC(=O)[C@@H](C)SC	-119 ± 4	253 ± 4

O=C(Cl)C1=[C-][N+](P)=C(F)C1
O=C(Cl)C1=C[N+](=P)[C-](F)C1	-118 ± 3	88 ± 3  ([1,3] hydrogen shift)
O=C(Cl)C1[C]N(P)C(F)=C1	-17 ± 3	120 ± 3  ([1,2] hydrogen shift)
O=C(Cl)C1=CC(F)N(P)[C]1	-32 ± 3	124 ± 3  ([1,2] hydrogen shift)
O/C(Cl)=C1/[C]N(P)C(F)=C1	4 ± 3	149 ± 3  ([1,4] hydrogen shift)

COC1(F)C/C1=C/O
CO.O=CC1=C(F)C1	135 ± 2	197 ± 2  (loss of methanol)

C=C(OS)C(O)/C(C)=C(/N)O
C=C(OS)C(O)/C(C)=C(/[NH3+])[O-]	106 ± 3	169 ± 3  ([1,3] hydrogen shift)
C=C(OS)C(O)C(C)=C=O.N	73 ± 3	184 ± 3  (loss of ammonia)

C=C1N(C)CC1(C)N(C)C
C=C1N(C)[CH-]C1(C)[NH+](C)C	267 ± 3	278 ± 3  ([1,3] hydrogen shift)
C=C(C(=C)N(C)C)N(C)C	-23 ± 3	284 ± 3
C=C1CN(C)C1=C.CNC	96 ± 3	291 ± 3  (loss of dimethylamine)

CCNSC(=O)S
CCNSC(O)=S	12 ± 2	137 ± 2  ([1,3] hydrogen shift)
CCNS.O=C=S	-1 ± 2	155 ± 2
CCNC(=O)SS	-73 ± 2	222 ± 2
CC=N.OC(=S)S	63 ± 2	245 ± 2

C[BH-](C)[NH+]=C=NCN(C)C
C=[N+](C)C/N=C/N[BH-](C)C	73 ± 3	119 ± 3  ([1,5] hydrogen shift)

C=C1CC(C)C1=S
C=C1CC(C)=C1S	16 ± 2	229 ± 2
C=CCC(C)=C=S	17 ± 2	245 ± 2
C=CCC(=C)C=S	4 ± 2	262 ± 9
C=C1C[C@@H]2C[C@]12S	62 ± 2	307 ± 9
C/C=C/C(C)=C=S	2 ± 2	353 ± 2